Computed reactions, easiest found (gas phase, no zero-point energy; relative to separate molecules; products apart, ions in contact; from a machine-learned potential)

Reactions of BrC1(C2CC2)CN=N1

| product | reaction energy (kcal/mol) | barrier (kcal/mol) | kind |
|---|---|---|---|
| C=C(Br)C1CC1.N#N | -57 ± 1 | 33 ± 2 | retro-[2+2] cycloaddition |
| C=N/N=C(/Br)C1CC1 | -11 ± 1 | 35 ± 1 | ring opening |
| C=N/N=C(\Br)C1CC1 | -13 ± 1 | 41 ± 1 | ring opening |
| Br.C1=C(C2CC2)N=N1 | 53 ± 1 | 59 ± 1 | loss of hydrogen bromide |
| C1=C2CN=[N+]2CC1.[Br-] | 21 ± 1 | 64 ± 2 | loss of bromide |
| BrC1=NNC1.C1=CC1 | 56 ± 1 | 69 ± 1 |  |

* * *

Reactions of C/C=C/N=C/N.CC(N)(O)S

| product | reaction energy (kcal/mol) | barrier (kcal/mol) | kind |
|---|---|---|---|
| CC/C=N\[C@H](N)N[C@](C)(O)S | -9 ± 1 | 52 ± 1 | addition |